Calculated reactions, lowest barriers found (electronic energies, gas phase; products apart; closed-shell steps only; from a machine-learned potential)

product, reaction energy, barrier (kJ/mol)

**C=CCOC(=O)CC(C)C**
C/C=C\OC(=O)CC(C)C	-12 ± 2	261 ± 2
CC(C)CC(=O)OC1CC1	+29 ± 2	267 ± 2
C=C=C.CC(C)CC(=O)O	+103 ± 2	275 ± 2
C=CCO/C(O)=C\C(C)C	+124 ± 2	311 ± 2
CC(C)CC1(O)CC=CO1	+18 ± 2	316 ± 2
C=CCO.CC(C)C=C=O	+172 ± 2	321 ± 2
CC(C)C=C1OCCCO1	+74 ± 2	330 ± 2
C=CC(=O)CC(C)C.C=O	+125 ± 2	364 ± 2

* * *

**C=CCOC(=O)C[N+](=O)[O-]**
O=C1CN2OCC(CO1)O2	+17 ± 3	176 ± 3
CC1COC(=O)C=[N+]([O-])O1	+38 ± 3	237 ± 3
C=CCOC(=O)/C=[N+](/[O-])O	+23 ± 3	250 ± 3
C=CCOC(=O)CON=O	0 ± 3	287 ± 3
O=[N+]([O-])C=C1OCCCO1	+61 ± 3	312 ± 3

* * *

**C=CC(OC(=O)CCCO)C(N)=O**
C=C/C(OC(=O)CCCO)=C(/N)O	+77 ± 4	273 ± 4
C=CCOC(=O)CCCO.N=C=O	+61 ± 4	368 ± 4
C=CC(OC(=O)CC)C(N)=O.C=O	+77 ± 4	399 ± 4

* * *

**C=CC(CN)OC(=O)CF**
NC/C=C\COC(=O)CF	+6 ± 3	197 ± 3
C=C/C=C\N.O=C(O)CF	+31 ± 3	212 ± 3
C/C=C/OC(=O)CF.C=N	+94 ± 3	217 ± 3
C=C=CCN.O=C(O)CF	+112 ± 3	261 ± 3